Isomers by computed energy, kcal/mol (gas phase, electronic energies; best shapes found)

CC1(C)CC[C@H]2C[C@H]21  0.0
C=CCCC=C(C)C  12.4 ± 0.3
C=CC(C)(C)/C=C/C  12.5 ± 0.3
C=CC(C)(C)C(=C)C  12.6 ± 0.3
C=CCC(C)(C)C=C  14.5 ± 0.3
C=CC(C)(C)C1CC1  20.2 ± 0.3

---

C=N/C(C(=O)Cl)=C(\C)O  0.0
C=NC(C(C)=O)C(=O)Cl  2.8 ± 0.6
C=N/C(C(C)=O)=C(/O)Cl  5.6 ± 0.6
CC(=O)C1=NCC1(O)Cl  15.7 ± 0.6

---

Cl[C@H]1[C@H]2NSS[Si@@H]1NO2  0.0
Cl/C=C\NSS[SiH]1NO1  11.6 ± 0.6
[O-]N[Si@H]1SS[NH+]=C[C@@H]1Cl  42.0 ± 2.1

---

NC(/N=C\[SiH3])=C(/C=O)N=O  0.0
NC1=C(N=O)C(=O)N1C[SiH3]  0.3 ± 0.7
N/C(=N/C[SiH3])C(=C=O)N=O  5.0 ± 0.7